Computed reactions, easiest found (gas phase, no zero-point energy; reactants and products apart; closed-shell steps only; machine-learned potential)

product, barrier, reaction energy (eV)

**CP(C)N1CC1C(F)F**
C=[N+]([CH-]C(F)F)P(C)C	2.00 ± 0.03	+1.08 ± 0.03
CP(C)[NH+]1[CH-]C1C(F)F	2.92 ± 0.03	+2.22 ± 0.03
CPC.FC(F)C1=NC1	3.42 ± 0.09	+1.94 ± 0.03
CP(C)N1C/C1=C/F.F	3.47 ± 0.03	+1.37 ± 0.03
CPC.FC(F)C1C=N1	3.51 ± 0.03	+1.82 ± 0.03
CP(C)N1C/C1=C\F.F	3.51 ± 0.03	+1.43 ± 0.03
CCC(/N=P/C)C(F)F	3.89 ± 0.09	-0.35 ± 0.03
**CC(Br)=C=O.O=c1nno[nH]1**
CC(Br)C(=O)Oc1nnon1	0.45 ± 0.03	-1.86 ± 0.03
C=C(Br)C(=O)OC1N=NON1	2.11 ± 0.03	-0.74 ± 0.03
**CC(=O)CC1CN1CC(C)=O**
CC(=O)/C=C/CNCC(C)=O	2.32 ± 0.03	-0.41 ± 0.03
CC(=O)C/N=C(/C)CC(C)=O	2.74 ± 0.09	-0.84 ± 0.03
C=C(C)O.CC(=O)CC1=NC1	3.02 ± 0.03	+1.45 ± 0.03
C=C(O)CN1CC1CC(C)=O	3.04 ± 0.03	+0.52 ± 0.03
CC(=O)CC1CN1/C=C(\C)O	3.07 ± 0.03	+0.45 ± 0.03
**CC1=CCC(ON)C1**
C[C@]12CC[C@H](C1)ON2	2.55 ± 0.09	-0.39 ± 0.02
**CC1SCCC(=O)C(=O)N1C**
C=CN(C)C(=O)C(=O)CCS	2.68 ± 0.03	+0.59 ± 0.03
C=CSCCC(=O)/C(O)=N/C	2.71 ± 0.03	+1.19 ± 0.03
CC1SCC=C(O)C(=O)N1C	2.86 ± 0.03	+0.18 ± 0.03
C=CSC(C)N(C)C=O.[C-]#[O+]	3.22 ± 0.03	+0.99 ± 0.03
CC1SCCC(=O)N1C.[C-]#[O+]	3.22 ± 0.03	0.00 ± 0.03
C=CSCCC(=O)C(=O)NC	3.24 ± 0.03	+0.37 ± 0.03
C=NC(C)SCCC(O)=C=O	3.71 ± 0.03	+2.20 ± 0.03
**CN(C)/C(ON)=C(/S)Cl**
C[N+](C)=C(O[NH-])C(S)Cl	1.51 ± 0.03	+1.04 ± 0.03